Calculated reactions, lowest barriers found (electronic energies, gas phase; products apart; from a machine-learned potential, ±0.013 eV)

Reactant: CC(=O)OCCO
Product: CC1(O)OCCO1
Barrier: 1.96 eV
Reaction energy: +0.33 eV

Reactant: CC(=O)OCCO
Product: C=CO.CC(=O)O
Barrier: 2.44 eV
Reaction energy: +0.51 eV

Reactant: CC(=O)OCCO
Product: CC(=O)O.CC=O
Barrier: 2.87 eV
Reaction energy: +0.11 eV

Reactant: CC(=O)OCCO
Product: C=COC(C)=O.O
Barrier: 3.07 eV
Reaction energy: +0.55 eV

Reactant: CC(=O)OCCO
Product: C=C(O)OCCO
Barrier: 3.22 eV
Reaction energy: +1.14 eV

Reactant: CC(=O)OCCO
Product: C=C=O.OCCO
Barrier: 3.34 eV
Reaction energy: +1.75 eV

Reactant: CC(=O)OCCO
Product: CC(=O)OC(C)O
Barrier: 3.40 eV
Reaction energy: -0.49 eV

Reactant: CC(=O)OCCO
Product: C.O=C1OCCO1
Barrier: 3.84 eV
Reaction energy: +0.19 eV

Reactant: CC(=O)OCCO
Product: C=O.COC(C)=O
Barrier: 3.92 eV
Reaction energy: +0.92 eV

Reactant: CC(=O)OCCO
Product: CC(=O)OCC=O.[H][H]
Barrier: 4.07 eV
Reaction energy: +1.19 eV

Reactant: CC(=O)OCCO
Product: C[C]O.O=CCO
Barrier: 4.63 eV
Reaction energy: +3.51 eV

* * *

Reactant: CC(=O)OCCCCO
Product: C=CCCO.CC(=O)O
Barrier: 2.34 eV
Reaction energy: +0.62 eV

Reactant: CC(=O)OCCCCO
Product: C=CCCOC(C)=O.O
Barrier: 3.10 eV
Reaction energy: +0.52 eV

Reactant: CC(=O)OCCCCO
Product: C=C(O)OCCCCO
Barrier: 3.23 eV
Reaction energy: +1.27 eV

Reactant: CC(=O)OCCCCO
Product: CC=O.O=CCCCO
Barrier: 3.29 eV
Reaction energy: +1.25 eV

Reactant: CC(=O)OCCCCO
Product: C=C=O.OCCCCO
Barrier: 3.29 eV
Reaction energy: +1.71 eV

Reactant: CC(=O)OCCCCO
Product: C=O.CCCOC(C)=O
Barrier: 4.06 eV
Reaction energy: +0.79 eV